Calculated reactions and barriers (electronic energies, gas phase; products apart)

C[CH:2](F)/C=C(/C[SiH3])C(P)=[CH2:1]>>C/[C:2](F)=C/C(C[SiH3])=C(/P)[CH3:1]
broken C2–H3; formed C1–H3
ΔE = -4.6 ± 0.7 kcal/mol   barrier 37.9 ± 0.7 kcal/mol

CC(F)/[CH:2]=C(/C[SiH3])C(P)=[CH2:1]>>C[C@H](F)[C@@H:2]1C(C[SiH3])=C(P)[CH2:1]1
formed C1–C2
ΔE = 1.3 ± 0.7 kcal/mol   barrier 39.4 ± 0.7 kcal/mol

CC(F)/C=C(/C[SiH3])[C:2](=[CH2:1])[PH2:3]>>C[C@H](F)/C=C(/C[SiH3])[C@H:2]1[CH2:1][PH:3]1
broken P3–H4; formed C1–P3, C2–H4
ΔE = -2.5 ± 0.7 kcal/mol   barrier 52.9 ± 2.1 kcal/mol

C=C(P)/C(=C\[CH:1](C)[F:2])[CH2:3][SiH3]>>C=C(P)C(/C=[CH:1]/C)=[CH:3]/[SiH3].[FH:2]
broken C1–F2, C3–H4; formed F2–H4
ΔE = 10.7 ± 0.7 kcal/mol   barrier 64.7 ± 0.7 kcal/mol

F[CH:2](/C=C(/C[SiH3])C(P)=[CH2:1])[CH3:3]>>F/[CH:2]=C/C(C[SiH3])=C(/P)[CH2:1][CH3:3]
broken C2–C3; formed C1–C3
ΔE = 0.6 ± 0.7 kcal/mol   barrier 70.2 ± 0.7 kcal/mol